Calculated relative energies of isomers, kcal/mol (electronic energies, gas phase; best shapes found; from a machine-learned potential)

CC1C=[N+](CN)/C(=C\[O-])C1  0.0
C=C(C=O)N(/C=C/C)CN  4.6 ± 0.7
C=C[C@@H]1N(CN)[C@@]1(C)C=O  14.7 ± 0.7
C=C=COC(C)/C=N\CN  33.9 ± 0.7

---

B[Si]1(C)CO1  0.0
C[BH2-][Si]1=[O+]C1  4.8 ± 0.3
[BH2-]=[Si](C)[O+]=C  24.8 ± 2.0

---

N#C[CH-]Br  0.0
[NH-]C#CBr  29.2 ± 0.3
BrC1[C-]=N1  34.7 ± 0.3
C#C[N-]Br  38.4 ± 0.3

---

C=CC([O-])(C=C)COC  0.0
C=CC(C=C)(C[O-])OC  6.6 ± 0.4
[CH-]=CC(O)(C=C)COC  21.0 ± 0.4
C=[C-]C(O)(C=C)COC  25.0 ± 0.4
C=CC(O)(C=C)[CH-]OC  30.0 ± 0.4